Substituent effects on [R]C=CO with formic acid (addition), calculated (electronic energies, gas phase; relative to separate molecules; lowest routes found)

R = methyl: C/C=C/O.O=CO → CC(C=O)C(O)O

R,barrier / kcal/mol,reaction energy / kcal/mol
trifluoromethoxy,23.6 ± 0.8,-11.5 ± 0.8
chloromethyl,24.6 ± 0.6,-8.3 ± 0.6
hydroxymethyl,23.4 ± 0.3,-11.7 ± 0.3
dimethylphosphino,26.3 ± 0.7,-6.4 ± 0.6
methoxymethyl,25.4 ± 0.4,-10.6 ± 0.4
amino,20.3 ± 0.5,-14.6 ± 0.5
cyanomethyl,24.7 ± 0.6,-10.2 ± 0.6
H,23.2 ± 0.2,-10.7 ± 0.2
methyl,21.9 ± 0.3,-10.9 ± 0.3